Calculated reaction energies (gas phase, electronic energies; products apart; closed-shell steps only; machine-learned potential, ±0.03 eV)

COC/C=C/C=N\CF

| product | reaction energy (eV) | kind |
|---|---|---|
| COCC/C=C\N=C\F | -0.27 | [1,5] hydrogen shift |
| C=N/C=C\C(F)COC | 0.10 | [1,5] shift of a group |
| C=CC/C=N\CF.C=O | 0.61 | loss of formaldehyde |
| COCC1C=CN1CF | 0.59 | ring closure (ring of 4) |
| COCC/C=C/N=C\F | -0.29 | [1,5] hydrogen shift |


C#CC/N=C\C=C\C#CC

| product | reaction energy (eV) | kind |
|---|---|---|
| C#CCN=C=CC=C=CC | 0.45 | [1,5] hydrogen shift |


C=C/C=N\S(C)=O

| product | reaction energy (eV) | kind |
|---|---|---|
| CS1=NC=CCO1 | 0.67 | ring closure (ring of 6) |
| C=C=C[N-][S+](C)O | 1.52 | [1,5] hydrogen shift |
| [CH2-][S+]1N=CC(C)O1 | 0.77 |  |